Ring closure (ring of 4), calculated (electronic energies, gas phase; closed-shell steps only; ±0.6 kcal/mol)

reaction energy in kcal/mol
C=C/N=C(/OC)C(C)(O)CC → CC[C@@](C)(O)[C@]1(OC)CC=N1: 14.4
C=C=C(N)C(=C)C(F)=C=O → C=C=C(N)C1=C(F)C(=O)C1: -13.0
S=CC1=NOCO1 → C1=C2OCON2S1: 45.9
CC(F)BOC=S → CC(F)[BH-]1OC=[S+]1: -2.4
C=C1OC(=O)C(C)CC1=S → CC1CC2=C(CS2)OC1=O: 7.2
C=C/[NH+]=C(/C)O → CC1(O)CC=[NH+]1: 16.2
NC1(C#CO)CC1(O)O → OC1=[C-]C2(CC2(O)O)[NH2+]1: 45.5
C/C=C(P)/C(=C/S)NC → CNC1=C(P)[C@@H](C)[C@@H]1S: 0.6
CC(=C=N)N=C(C)C → CC1=NC(C)(C)C1=N: -9.8
NCC(N)(O)C#CCl → NCC1(O)[C-]=C(Cl)[NH2+]1: 45.9
O=C=C1OCC(=O)C1=S → O=C1COC2=C1SC2=O: -2.4
C=C([SiH2]C)/C(S)=C/C → C[SiH2]C1=C(S)C(C)C1: 5.0